Easiest reactions found, calculated (gas phase, electronic energies; reactants and products apart; closed-shell steps only; from a machine-learned potential)

**C/C=C(/CO)CNC**
→ C=C(CC)CO.C=N: reaction energy 15.6 ± 0.6 kcal/mol; Ea = 56.4 ± 0.6 kcal/mol
→ CCC1(CO)CN1C: reaction energy 8.0 ± 0.6 kcal/mol; Ea = 76.9 ± 0.6 kcal/mol
→ C/C=C\CNC.C=O: reaction energy 21.0 ± 0.6 kcal/mol; Ea = 89.6 ± 0.6 kcal/mol
→ C[C@H]1CNC[C@H]1CO: reaction energy -18.1 ± 0.6 kcal/mol; Ea = 96.4 ± 0.6 kcal/mol

---

**O=NB1CCC(=O)OC1**
→ O=NCB1CCC(=O)O1: reaction energy -33.2 ± 2.1 kcal/mol; Ea = 39.0 ± 2.1 kcal/mol
→ O=NB1CC=C(O)OC1: reaction energy 17.9 ± 2.1 kcal/mol; Ea = 67.5 ± 2.1 kcal/mol
→ O=CCCB(C=O)N=O: reaction energy 20.5 ± 2.1 kcal/mol; Ea = 73.1 ± 2.1 kcal/mol
→ O=C=CCB(CO)N=O: reaction energy 31.7 ± 2.1 kcal/mol; Ea = 74.8 ± 2.1 kcal/mol

---

**O=CC1=COCNC1**
→ C=C(C=O)C=O.C=N: reaction energy 31.3 ± 0.6 kcal/mol; Ea = 37.0 ± 0.6 kcal/mol
→ C=NCC(C=O)C=O: reaction energy 13.8 ± 0.6 kcal/mol; Ea = 51.8 ± 0.6 kcal/mol
→ C=NCOC=C=CO: reaction energy 49.0 ± 0.6 kcal/mol; Ea = 84.0 ± 0.6 kcal/mol
→ C=C(C=O)COC=N: reaction energy 9.6 ± 0.6 kcal/mol; Ea = 90.1 ± 0.6 kcal/mol

---

**C/C=N/C=N/O.CNC1OCO1**
→ CN[C@@H]1O[C@@H]([C@H](C)/N=C\NO)O1: reaction energy -18.6 ± 0.8 kcal/mol; Ea = 46.5 ± 0.9 kcal/mol